Addition: 6 computed examples (gas phase, no zero-point energy; relative to separate molecules; closed-shell steps only; from a machine-learned potential)

barrier, reaction energy in kJ/mol
- [CH2-][S+](C)C.c1ccncc1 → C[S+](C)CC1C=C[N-]C=C1: 110 ± 3, 50 ± 3
- C/N=C1\CCN1.O=C1C=C1Br → C=N[C@]1([C@@]2(Br)CC2=O)CCN1: 131 ± 3, -77 ± 3
- C=CC1NC1=C.FC#CC(F)Cl → C=C1N/C1=C/C/C(F)=C/C(F)Cl: 135 ± 4, -228 ± 4
- COC1CCP1.FC1=CCC=C1 → CO[C@H]1CCP1[C@H]1C=C(F)CC1: 142 ± 4, -97 ± 4
- CN1C=C1CO.NC1(F)CC1 → C[NH+]1[C-](CO)C1C1CC1(N)F: 206 ± 3, -88 ± 3
- C=C1COC=N1.CCSCN → C=C1COCN1C(C)SCN: 246 ± 9, -25 ± 3